Easiest computed reactions found for CCCC(N)=O, by partner (gas phase, no zero-point energy; relative to separate molecules; machine-learned potential, ±0.8 kcal/mol)

| partner | products | barrier (kcal/mol) | reaction energy (kcal/mol) |
|---|---|---|---|
| aniline | CCC[C@@](N)(O)[C@H]1C=CC=CC1=N | 40.1 | 25.9 |
| 1,3-butadiene | CCCC1(N)CC=CCO1 | 42.2 | -7.7 |
| isoprene | CCCC1(N)CC(C)=CCO1 | 42.9 | -7.6 |
| 1-methoxybutadiene | C=CCC(OC)OC(=N)CCC | 46.7 | -2.2 |
| 2-methoxybutadiene | C=CC(C)(OC)OC(=N)CCC | 47.7 | 1.4 |